Addition: 10 computed examples (electronic energies, gas phase; relative to separate molecules; closed-shell steps only)

barrier in kJ/mol
- BO.C#Cc1ccncc1 → OB/C=C/c1ccncc1: 68 ± 3
- C#CC(F)F.C=COC → COC(C)C=C=C(F)F: 164 ± 3
- C#Cc1cccs1.C1=CCC=C1 → C#C[C@@H]1SC=C[C@H]1C1C=CC=C1: 172 ± 4
- Br.C#C → C=CBr: 176 ± 1
- C#COC(C)=O.CBC → CBCC[C]OC(C)=O: 211 ± 9
- C#CN.O → N[C]CO: 220 ± 1
- C#C.C=CO → C=COC=C: 224 ± 1
- C#CC=O.CP(C)C → CP(C)C/C=C\C=O: 273 ± 2
- C#CC1CC1.C=CO → CC(O)C#CC1CC1: 293 ± 1
- C/C=C/C(C)C.OCSC(O)F → CC(C)C[C@@H](C)[C@@](O)(F)SCO: 357 ± 4